Calculated reaction energies (electronic energies, gas phase; reactants and products apart; closed-shell steps only)

From C[C@@H]1CSC[C@@H](N)/C1=C\Cl
1. C=C(C)/C(=C/Cl)C(N)CS; reaction energy 18.5 ± 0.7 kcal/mol
2. C[C@@H]1CS[C@@H]2[C@@H](N)[C@]12CCl; reaction energy 6.6 ± 0.7 kcal/mol
3. CC(/C=C/Cl)CSCC=N; reaction energy 17.0 ± 0.7 kcal/mol
4. CSCC(C)/C(C=N)=C/Cl; reaction energy 13.8 ± 0.7 kcal/mol

From C=NNC1COC(=C)O1
1. C=N/N=C/COC(=C)O; reaction energy 7.6 ± 0.6 kcal/mol
2. C=N/N=C\COC(C)=O; reaction energy -17.9 ± 0.6 kcal/mol
3. C=NN/C=C/OC(=C)O; reaction energy 17.8 ± 0.6 kcal/mol
4. C=NN/C=C/OC(C)=O; reaction energy -10.7 ± 0.6 kcal/mol
5. C=C1OC=CO1.CN=N; reaction energy 27.4 ± 0.6 kcal/mol
6. C=COCC(=O)NN=C; reaction energy -7.0 ± 0.6 kcal/mol

From CN(N)C1=NC[BH2-][NH2+]1
1. C[NH+](N)C1=NC[BH2-]N1; reaction energy 24.6 ± 0.6 kcal/mol
2. CN(N)/C=N/CBN; reaction energy -23.6 ± 0.6 kcal/mol

From C=CCC1NS1.CP/C=C1\CO1
1. C/P=C/[C@@]1([C@H](C)C[C@@H]2NS2)CO1; reaction energy -33.3 ± 0.8 kcal/mol
2. C/P=C/[C@@]1(CCC[C@H]2NS2)CO1; reaction energy -32.9 ± 0.8 kcal/mol
3. CP[C@@H](C/C=C/[C@H]1NS1)[C@H]1CO1; reaction energy -29.7 ± 0.8 kcal/mol
4. C=CC[C@@H]1SN1[C@]1(CPC)CO1; reaction energy -28.5 ± 0.8 kcal/mol

From CCC[C@@](C)(Cl)[C@H](O)CBr
1. C=C(CCC)C(O)CBr.Cl; reaction energy 23.1 ± 0.7 kcal/mol
2. CC/C=C(\C)C(O)CBr.Cl; reaction energy 20.2 ± 0.7 kcal/mol
3. CCC/C(C)=C(/O)CBr.Cl; reaction energy 17.6 ± 0.7 kcal/mol
4. Br.CCCC(C)(Cl)C(C)=O; reaction energy 7.2 ± 0.7 kcal/mol
5. Br.C=C(O)C(C)(Cl)CCC; reaction energy 17.5 ± 0.7 kcal/mol
6. Br.CCCC(C)(Cl)CC=O; reaction energy 13.2 ± 0.7 kcal/mol
7. CCCC(C)(Cl)/C=C/Br.O; reaction energy 16.7 ± 0.7 kcal/mol
8. CCCC(C)Cl.O=CCBr; reaction energy 18.5 ± 0.7 kcal/mol

From CSC(C)(N=O)NN
1. CS/C(C)=N\O.N=N; reaction energy 3.3 ± 0.6 kcal/mol
2. C=C(NN)SC.N=O; reaction energy 28.5 ± 0.6 kcal/mol
3. CC(=S)NN.CN=O; reaction energy 3.1 ± 0.6 kcal/mol
4. CC(C)(NN)SN=O; reaction energy -7.2 ± 0.6 kcal/mol

From C=CC(=C)OC(=O)CCC
1. CCCC(=O)OC1=CCC1; reaction energy 7.0 ± 0.4 kcal/mol
2. C=CC(=O)CC(=O)CCC; reaction energy -4.1 ± 0.4 kcal/mol
3. C=C=CCOC(=O)CCC; reaction energy 13.5 ± 0.4 kcal/mol
4. C=C1OC(=O)[C@@H](CC)[C@H]1C; reaction energy -19.5 ± 0.4 kcal/mol
5. C=C=C=C.CCCC(=O)O; reaction energy 35.3 ± 0.4 kcal/mol
6. C=CC(=C)O/C(O)=C/CC; reaction energy 23.4 ± 0.4 kcal/mol
7. CCCC12CC(=CCO1)O2; reaction energy 64.0 ± 0.4 kcal/mol

From BrC1=CC1Br.FC1NC1=S
1. F[C@@H]1N=C1SC1[C@H](Br)[C@H]1Br; reaction energy -44.3 ± 0.7 kcal/mol
2. F[C@@H]1C(=S)N1C1[C@@H](Br)[C@@H]1Br; reaction energy -40.5 ± 0.7 kcal/mol

From CC(C)(C)C(=C=O)C(=S)Cl
1. CC(C)(C)C1=C(Cl)SC1=O; reaction energy 0.2 ± 0.7 kcal/mol
2. CC(C)(C)C(=C=S)C(=O)Cl; reaction energy -4.1 ± 0.7 kcal/mol
3. C=C(C)C.O=C=C=C(S)Cl; reaction energy 44.2 ± 0.7 kcal/mol
4. C=C(C)C.OC#CC(=S)Cl; reaction energy 61.0 ± 0.7 kcal/mol
5. CC(=O)C1=C(Cl)SC1(C)C; reaction energy -3.7 ± 0.7 kcal/mol

From CNC(=C=N[SiH3])C(C)C
1. C/N=C(/[C]N[SiH3])C(C)C; reaction energy 21.1 ± 0.6 kcal/mol
2. C/N=C(/C=N/[SiH3])C(C)C; reaction energy -11.4 ± 0.6 kcal/mol
3. CNC(C#N)=C(C)C.[SiH4]; reaction energy 10.4 ± 0.6 kcal/mol
4. C=CC.CNC#CN[SiH3]; reaction energy 38.0 ± 0.6 kcal/mol

From C#COC(=O)C(=O)S
1. C#COC(=O)C(O)=S; reaction energy 2.2 ± 0.6 kcal/mol
2. C=C=O.O=C=S.[C-]#[O+]; reaction energy -41.1 ± 0.6 kcal/mol
3. O=C=COC(S)=C=O; reaction energy 15.6 ± 0.6 kcal/mol
4. C=C1OC(=O)C(=O)S1; reaction energy -47.2 ± 0.6 kcal/mol

From CC(C)=C(C)/C(S)=C(/C)N
1. CC(=N)/C(S)=C(/C)C(C)C; reaction energy 2.0 ± 0.7 kcal/mol